Computed activation energies (electronic energies, gas phase)

C=CC(=C)C(C=C)NC
→ C=C/C=C(\C)C=C.C=N: barrier 220 ± 3 kJ/mol
→ C=CC(=C)/C=C/C.C=N: barrier 222 ± 3 kJ/mol
→ CN[C@H]1C2=CCC[C@H]1C2: barrier 253 ± 3 kJ/mol
→ C#CC=C.C/C=C/NC: barrier 284 ± 3 kJ/mol


CCC(=C=C=S)C=N
→ C/C=C(/C#C[S-])C=[NH2+]: barrier 207 ± 9 kJ/mol  ([1,4] hydrogen shift)
→ C/C=C(\C#CS)C=N: barrier 243 ± 2 kJ/mol  ([1,5] hydrogen shift)
→ CCC(=C=N)C#CS: barrier 284 ± 2 kJ/mol  ([1,5] hydrogen shift)
→ C#N.CCC=C=C=S: barrier 433 ± 2 kJ/mol  (loss of hydrogen cyanide)


CC1=CC[C@H](C(=O)Cl)[C@H](C)S1
→ CC1=CCC(=C=O)C(C)S1.Cl: barrier 200 ± 3 kJ/mol  (loss of hydrogen chloride)
→ C=CC(CCC(C)=S)C(=O)Cl: barrier 250 ± 3 kJ/mol
→ C/C=C(\CCC(C)=S)C(=O)Cl: barrier 291 ± 3 kJ/mol
→ CC1=C[CH-]C2C(Cl)O[S+]1C2C: barrier 293 ± 3 kJ/mol
→ CCC(/C=C\C(C)=S)C(=O)Cl: barrier 377 ± 9 kJ/mol


NCCCC(=O)CCCl
→ OC1(CCCl)CCCN1: barrier 138 ± 3 kJ/mol
→ C=CC(=O)CCCN.Cl: barrier 262 ± 3 kJ/mol  (loss of hydrogen chloride)
→ C=C(O)CCCl.C=CN: barrier 270 ± 3 kJ/mol
→ CCCl.O=C1CCCN1: barrier 288 ± 3 kJ/mol
→ C=CCC(=O)CCCl.N: barrier 308 ± 3 kJ/mol  (loss of ammonia)
→ NCC/C=C(\O)CCCl: barrier 315 ± 3 kJ/mol  ([1,3] hydrogen shift)
→ CCCNC(=O)CCCl: barrier 324 ± 3 kJ/mol
→ CCCl.NCCC=C=O: barrier 379 ± 3 kJ/mol
→ C=N.CCC(=O)CCCl: barrier 455 ± 3 kJ/mol